Loss of isocyanic acid: 4 computed examples (electronic energies, gas phase; products apart; closed-shell steps only; ±3 kJ/mol)

(barrier, reaction energy; kJ/mol)
- CCC[C@@H](C)[C@H](C)C(N)=O → CCCC(C)CC.N=C=O: 433, +71
- O=C=NC(O)C1CC1 → N=C=O.OC=C1CC1: 281, +125
- O=C=NC(O)C1CC1 → N=C=O.O=CC1CC1: 171, +37
- CC/C(=C\O)SC(N)=O → CCC(=S)CO.N=C=O: 217, +66